[1,3] shift of a group, calculated (gas phase, electronic energies; closed-shell steps only)

(barrier; kcal/mol)
CC(=S)C(C)=S | CSC(C)=C=S | 79 ± 2
C[Si](C)(C)CC(N)=O | C=C(N)O[Si](C)(C)C | 32 ± 1
O=[N+]([O-])c1cc(Br)on1 | O=[N+]=c1cc(Br)on1[O-] | 86 ± 1
COC1=C=C(C)CC(O)C1 | CC1=C(C)C(=O)CC(O)C1 | 43 ± 1
CB1CCCC(=N)N1C | CNC1=NB(C)CCC1 | 76 ± 1
CC(=O)c1cc(C)on1 | CC(=O)C1(N=O)C=C1C | 97 ± 1
CN(C)c1cc([N+](=O)[O-])no1 | CN(C)c1cc(=[N+]=O)n([O-])o1 | 86 ± 1
C1=NCCN1 | N=CN1CC1 | 71 ± 1
COC#CC(C)(C)[SiH3] | COC([SiH3])=C=C(C)C | 41 ± 1
FCc1cc(C(F)(F)F)on1 | O=C(C1N=C1CF)C(F)(F)F | 55 ± 2